Isomers by computed energy, kcal/mol (electronic energies, gas phase; best shapes found; ±0.6 kcal/mol)

| isomer | energy |
|---|---|
| C=C/C(CO)=N\[SiH2]O | 0.0 |
| [SiH3]O/N=C1\CCOC1 | 51.9 |
| C=C/C(CO)=N\O[SiH3] | 58.7 |
| OCC1=CCN1O[SiH3] | 82.5 |
| O=N/C(=C\C[SiH3])CO | 91.6 |

| isomer | energy |
|---|---|
| CC1=NC(C)(C)OCO1 | 0.0 |
| C=C1NC(C)(C)OCO1 | 16.8 |
| C=C(C)OCOC(C)=N | 20.0 |
| C=C=NC(C)(C)OCO | 34.1 |

| isomer | energy |
|---|---|
| O=C(CS)C(O)(Br)CBr | 0.0 |
| O/C(=C\S)C(O)(Br)CBr | 7.9 |
| O[C@@](Br)(CBr)[C@@]1(O)CS1 | 9.2 |
| O/C(=C/S)C(O)(Br)CBr | 12.6 |

| isomer | energy |
|---|---|
| BOC(F)CCN | 0.0 |
| [BH3-]/[O+]=C(\F)CCN | 34.0 |
| [BH3-]OC1(F)CC[NH2+]1 | 44.9 |

| isomer | energy |
|---|---|
| F[C@H]1C2=C(CC[C@@H]1Br)[SiH2]2 | 0.0 |
| C=C[C@H](Br)[C@H](F)C#C[SiH3] | 17.2 |
| FC1=C=C([SiH3])CCC1Br | 28.0 |

| isomer | energy |
|---|---|
| CN1CC1(Br)C(=O)C(=N)F | 0.0 |
| C/N=C(\CBr)C1(F)NC1=O | 4.0 |
| CN1C[C@]1(Br)[C@]1(F)NC1=O | 21.7 |

| isomer | energy |
|---|---|
| CCC(=O)C(C)([SiH3])C=O | 0.0 |
| C[C@@H]([SiH3])C(=O)[C@H](C)C=O | 1.6 |
| C/C([SiH3])=C(\O)C(C)C=O | 9.9 |
| C[C@H]1C(=O)[C@@](C)([SiH3])[C@@H]1O | 12.1 |
| CC1=C(O)[C@@](C)([SiH3])[C@@H]1O | 23.9 |
| CC(=[SiH2])[C@H](O)[C@@H](C)C=O | 35.9 |

| isomer | energy |
|---|---|
| CO[C@H](C)C[C@@H]1CS1 | 0.0 |
| CO[C@H](C)[C@H]1CCS1 | 1.4 |
| COC(C)/C=C/CS | 2.9 |

| isomer | energy |
|---|---|
| CC1C=C(Cl)C(=O)N1 | 0.0 |
| CC1NC=C(Cl)C1=O | 11.9 |
| O=C1C[C@H]2N[C@H]2[C@@H]1Cl | 26.5 |
| C=CN/C=C(/Cl)C=O | 28.0 |
| C=CN/C=C(\Cl)C=O | 29.1 |
| OC1=C(Cl)[C@@H]2N[C@@H]2C1 | 36.6 |
| CC/N=C/C(Cl)=C=O | 41.3 |
| C[C@H]1N[C@H]1C(Cl)=C=O | 53.1 |

| isomer | energy |
|---|---|
| CC1(C(=O)O)CCC=C(F)C1 | 0.0 |
| C=C(F)[C@H]1CC[C@H](C)OC1=O | 17.1 |
| C=C(F)[C@H]1CC[C@](C)(O)C1=O | 22.4 |
| C=C(F)C1CC=C(C)C1(O)O | 28.2 |
| C=C(F)[C@H]1CC[C@]2(C)O[C@]12O | 38.4 |
| C=C(F)CCCC1(C)OC1=O | 44.8 |